Easiest reactions found, calculated (gas phase, no zero-point energy; reactants and products apart; closed-shell steps only; from a machine-learned potential)

reaction, barrier, reaction energy (eV)
CN1NN(F)N(N)O1.CN1OC(=O)N1Cl >> CN(O)N(Cl)C(=O)Nn1on(C)[nH]n1F  1.90 ± 0.05  -0.81 ± 0.05
CC(=O)CNC(=O)Nc1ccncc1 >> CC(=O)C[NH2+]/C([O-])=N/c1ccncc1  2.07 ± 0.04  +1.21 ± 0.04
CC(=O)CNC(=O)Nc1ccncc1 >> CC(=O)CN=C=O.Nc1ccncc1  2.40 ± 0.04  +0.97 ± 0.04
CC(=O)CNC(=O)Nc1ccncc1 >> CC(=O)CNC(=O)/N=C1\C=CN=CC1  3.52 ± 0.04  +1.30 ± 0.04
CC(=O)CNC(=O)Nc1ccncc1 >> C=NC(=O)Nc1ccncc1.CC=O  4.91 ± 0.04  +1.44 ± 0.04
CS(C)=O >> [CH2-][S+](C)O  2.16 ± 0.01  +1.21 ± 0.01
C=C[Si](C)(CCl)CCl >> C[Si](Cl)(CCl)C1CC1  2.37 ± 0.02  -1.29 ± 0.02
C=C[Si](C)(CCl)CCl >> C=C[Si](Cl)(CC)CCl  2.68 ± 0.02  -1.33 ± 0.02
C=C[Si](C)(CCl)CCl >> C=C[Si](C)(Cl)CCCl  2.75 ± 0.02  -1.49 ± 0.02
C=C[Si](C)(CCl)CCl >> C[C@H]1[C@H](Cl)[Si@@]1(C)CCl  3.11 ± 0.02  +0.80 ± 0.02
C=C[Si](C)(CCl)CCl >> C=C/[Si](C)=C\Cl.CCl  4.16 ± 0.03  +2.21 ± 0.02
NNC(N)=O >> N/N=C(\N)O  1.90 ± 0.02  +0.53 ± 0.02
NNC(N)=O >> N=C(O)NN  2.11 ± 0.02  +0.67 ± 0.02
NNC(N)=O >> N=C([O-])[NH2+]N  2.18 ± 0.02  +1.32 ± 0.02
NNC(N)=O >> N/N=C(/[NH3+])[O-]  2.25 ± 0.02  +1.50 ± 0.02
NNC(N)=O >> NC1(O)NN1  3.00 ± 0.02  +1.57 ± 0.02
C=NCSCC(C)CCl >> C=NC.CC(C=S)CCl  1.82 ± 0.03  +0.94 ± 0.03
C=NCSCC(C)CCl >> C=NCSCC(=C)C.Cl  2.69 ± 0.03  +0.67 ± 0.03
C=NCSCC(C)CCl >> C=NCSCCC(C)Cl  3.24 ± 0.03  -0.13 ± 0.03
C=NCSCC(C)CCl >> C=C(C)CCl.C=NCS  3.36 ± 0.03  +0.98 ± 0.03
C=NCSCC(C)CCl >> C[C@H](CCl)[C@H]1CNCS1  3.51 ± 0.03  -0.76 ± 0.03
C=NCSCC(C)CCl >> C=NC[C@H](Cl)[C@H](C)CS  3.71 ± 0.09  -0.09 ± 0.03
C=NCSCC(C)CCl >> C[C@H]1CSCNC[C@H]1Cl  3.89 ± 0.03  -0.71 ± 0.03